Loss of methane, calculated (gas phase, no zero-point energy; products apart, ions in contact; closed-shell steps only)

(reaction energy; kcal/mol)
CO[C@@H](C)[C@](C)(O)SN → C.COC(C)C(=O)SN: 2.6 ± 0.6
C=NC(C)=C=C(C)O → C.C=NC(C)=C=C=O: 10.3 ± 0.6
C/C([SiH3])=C(\F)C(C)S → C.CC(=[SiH2])/C(F)=C/S: 37.4 ± 0.6
CC(=N)/C(O)=C(/C)CN → C.C/C(CN)=C(\O)C#N: 8.9 ± 0.6
CC(C)=C=CO → C.CC#CC=O: 12.4 ± 0.2
C/[O+]=C/c1ccc(F)cc1 → C.[O+]#Cc1ccc(F)cc1: 6.9 ± 0.7
C=NC(C)=C=C(C)O → C.C=NC#CC(C)=O: 14.9 ± 0.6
C[C@@]1(O)C[SiH2][C@H](C=O)C1 → C.O=CC1CC(=O)C[SiH2]1: 12.4 ± 0.6
C=C(BC(C)C)C(C)OC → C.C=CBC(=C)C(C)OC: 15.3 ± 0.7
CC/C=C(C)/C(C)=N/PS → C.C=CC(=C)/C(C)=N/PS: 23.7 ± 0.7